Loss of carbon monoxide: 7 computed examples (gas phase, electronic energies; products apart; closed-shell steps only)

(barrier, reaction energy; kcal/mol)
O=CC(O)(O)N=S | OC(O)=NS.[C-]#[O+] | 11.1 ± 2.1 | -30.1 ± 2.1
CC[C@H]1CN1[C@@H]1N=C1[C]O | CCC1CN1CC#N.[C-]#[O+] | 22.0 ± 0.7 | -86.4 ± 0.7
O=C(Cl)C(=O)C(=O)CBr | O=C(Cl)C(=O)CBr.[C-]#[O+] | 28.0 ± 0.6 | -3.1 ± 0.6
CO/N=C(/C=O)SC | CON[C]SC.[C-]#[O+] | 61.4 ± 0.6 | 33.8 ± 0.6
CC1(C#N)OC(=O)SCS1 | CC1(C#N)OSCS1.[C-]#[O+] | 75.5 ± 0.7 | 25.7 ± 0.7
N[C@H]1C(=O)CC[C@@H]1Cl | CCC(Cl)C=N.[C-]#[O+] | 86.1 ± 0.6 | 18.5 ± 0.6
CC(C)C(=O)F | CC(C)F.[C-]#[O+] | 91.2 ± 0.4 | 16.9 ± 0.4